Easiest computed reactions found for O=S(=O)(Cl)CCl, by partner (gas phase, no zero-point energy; relative to the pair in contact; products in contact; ±3 kJ/mol)

- acetylium → C=C=O.O=S(=[OH+])(Cl)CCl (barrier 159 kJ/mol, reaction energy +119 kJ/mol)
- acetaldehyde enolate → C=CO.O=S([O-])(Cl)=CCl (barrier 5 kJ/mol, reaction energy -43 kJ/mol)
- acetate → CC(=O)O.O=S([O-])(Cl)=CCl (barrier 6 kJ/mol, reaction energy -19 kJ/mol)
- borohydride → B.O=[SH](=O)CCl.[Cl-] (barrier 50 kJ/mol, reaction energy +2 kJ/mol)
- methoxymethyl cation → C=O.C[O+]=S(=O)(Cl)CCl (barrier 99 kJ/mol, reaction energy +56 kJ/mol)